Computed reactions and their energies (electronic energies, gas phase; relative to separate molecules; machine-learned potential, ±4 kJ/mol)

reaction, reaction energy (kJ/mol)
CC=C=C1N=CC1=O.NC(=O)Br >> C=C/C(=C1/N=CC1=O)C(N)(O)Br  -49
CC=C=C1N=CC1=O.NC(=O)Br >> CC=C=C1N2[C@H](NC(=O)Br)[C@@]12O  +89